Computed reactions, easiest found (gas phase, no zero-point energy; products apart; closed-shell steps only)

reactant: C=CN(CC)/C(Cl)=C(\C)O
product: C/C=N/C(Cl)=C(\C)O.C=C
barrier: 2.35 ± 0.03 eV
reaction energy: +0.60 ± 0.03 eV

reactant: C=CN(CC)/C(Cl)=C(\C)O
product: C=C.C=C/N=C(\Cl)C(C)O
barrier: 2.70 ± 0.03 eV
reaction energy: +0.84 ± 0.03 eV

reactant: C=CN(CC)/C(Cl)=C(\C)O
product: C=C.C=CN/C(Cl)=C(\C)O
barrier: 3.71 ± 0.03 eV
reaction energy: +1.03 ± 0.03 eV

reactant: C=C(C)C(N)/C=C/[O-]
product: [CH2-]C(C)(N)/C=C/C=O
barrier: 1.75 ± 0.02 eV
reaction energy: +1.48 ± 0.02 eV

reactant: C=C(C)C(N)/C=C/[O-]
product: CC1(C)NC1/C=C/[O-]
barrier: 3.28 ± 0.03 eV
reaction energy: +0.36 ± 0.02 eV

reactant: CC1=CC2(CS2)C1
product: C=C(C)/C=C1\CS1
barrier: 1.63 ± 0.02 eV
reaction energy: -0.11 ± 0.02 eV

reactant: CC1=CC2(CS2)C1
product: CC1=C/C(=C/S)C1
barrier: 2.02 ± 0.09 eV
reaction energy: +0.02 ± 0.02 eV

reactant: CC1=CC2(CS2)C1
product: C=[S+][C-]1C=C(C)C1
barrier: 2.13 ± 0.02 eV
reaction energy: +1.57 ± 0.02 eV

reactant: CC1=CC2(CS2)C1
product: C=C1C=C(CS)C1
barrier: 2.19 ± 0.02 eV
reaction energy: +0.16 ± 0.02 eV

reactant: CC1=CC2(CS2)C1
product: CC1=CC(CS)=C1
barrier: 2.47 ± 0.02 eV
reaction energy: +1.55 ± 0.02 eV

reactant: CC1=CC2(CS2)C1
product: CC1C=C(C=S)C1
barrier: 4.65 ± 0.02 eV
reaction energy: -0.07 ± 0.02 eV

reactant: C=CC(C)C(=N)CNC
product: C[C@@H]1C(=N)CN(C)[C@H]1C
barrier: 2.18 ± 0.03 eV
reaction energy: -0.79 ± 0.03 eV

reactant: C=CC(C)C(=N)CNC
product: C[C@@H]1C(=N)CN(C)[C@@H]1C
barrier: 2.25 ± 0.03 eV
reaction energy: -0.73 ± 0.03 eV

reactant: C=CC(C)C(=N)CNC
product: CC1CCN(C)CC1=N
barrier: 2.43 ± 0.03 eV
reaction energy: -0.79 ± 0.03 eV

reactant: C=CC(C)C(=N)CNC
product: CNCC(=N)C1(C)CC1
barrier: 3.20 ± 0.09 eV
reaction energy: +0.18 ± 0.03 eV

reactant: C=CC(C)C(=N)CNC
product: C=CCC.CNCC#N
barrier: 4.36 ± 0.03 eV
reaction energy: +0.33 ± 0.03 eV

reactant: C/C=C(/CO)C(=O)C(C)(C)N
product: C/C=C1/COC1(O)C(C)(C)N
barrier: 2.43 ± 0.03 eV
reaction energy: +0.52 ± 0.03 eV

reactant: C/C=C(/CO)C(=O)C(C)(C)N
product: C/C=C/CO.CC(C)=N.[C-]#[O+]
barrier: 3.19 ± 0.04 eV
reaction energy: +0.99 ± 0.03 eV

reactant: C/C=C(/CO)C(=O)C(C)(C)N
product: C/C=C\C(=O)C(C)(C)N.C=O
barrier: 3.82 ± 0.03 eV
reaction energy: +0.90 ± 0.03 eV

reactant: FCC12C=CN1C2
product: FC[C@@]12C[C@@H]1C=N2
barrier: 1.07 ± 0.02 eV
reaction energy: -0.34 ± 0.02 eV

reactant: FCC12C=CN1C2
product: FCC1=CC=NC1
barrier: 1.17 ± 0.09 eV
reaction energy: -2.33 ± 0.02 eV

reactant: FCC12C=CN1C2
product: FCC1=CN=CC1
barrier: 3.12 ± 0.03 eV
reaction energy: -2.28 ± 0.02 eV

reactant: FCC12C=CN1C2
product: FCC1=CCN=C1
barrier: 3.22 ± 0.02 eV
reaction energy: -2.32 ± 0.02 eV

reactant: C/N=C(/OC)C(C)=O
product: C=C(O)/C(=N\C)OC
barrier: 3.05 ± 0.02 eV
reaction energy: +0.38 ± 0.02 eV

reactant: C/N=C(/OC)C(C)=O
product: C.C=NC(=C=O)OC
barrier: 4.11 ± 0.02 eV
reaction energy: +1.92 ± 0.03 eV

reactant: C/C=C1\NNC12CC2
product: C[C@@H]1[C@@H]2N1NC21CC1
barrier: 3.11 ± 0.03 eV
reaction energy: +0.61 ± 0.02 eV

reactant: C/C=C1\NNC12CC2
product: C=CC1=C(CC)NN1
barrier: 3.13 ± 0.09 eV
reaction energy: -0.49 ± 0.02 eV

reactant: C/C=C1\NNC12CC2
product: C/C=C(\NN)C1=CC1
barrier: 3.47 ± 0.02 eV
reaction energy: +0.57 ± 0.02 eV

reactant: C/C=C1\NNC12CC2
product: CCC1=[NH+][N-]C12CC2
barrier: 3.60 ± 0.03 eV
reaction energy: +0.86 ± 0.03 eV